Calculated reactions (gas phase, electronic energies; machine-learned potential, ±0.03 eV)

Reactions of C=C/C=C(/NC)C(=N)F
* CNC1=C(F)NCC=C1, Ea = 1.48 eV  (ring closure (ring of 6))
* CNC1=CC(C)N=C1F, Ea = 2.86 eV
* C=CC/C(=N/C)C(=N)F, Ea = 2.98 eV  ([1,3] hydrogen shift)